c1ccc(C2CC2)cc1 with 6 partners: lowest calculated barriers found (gas phase, electronic energies; relative to separate molecules; from a machine-learned potential, ±0.8 kcal/mol)

| partner | products | barrier (kcal/mol) | reaction energy (kcal/mol) |
|---|---|---|---|
| phosphaethene | C1=C[C@H]2PC[C@@H]1C=C2C1CC1 | 17.9 | -8.0 |
| formonitrile oxide | C1=C[C@H]2C=NO[C@H]2C(C2CC2)=C1 | 20.5 | -12.6 |
| nitrone | CN1C[C@H]2C=CC=C(C3CC3)[C@H]2O1 | 24.9 | 1.5 |
| hydrogen bromide | CCC(Br)c1ccccc1 | 29.8 | -27.6 |
| hydrogen chloride | ClC1(C2CC2)C=CCC=C1 | 41.7 | 16.6 |
| hydrogen cyanide | C1=C[C@@]2(C3CC3)C=C[C@@H]1C=N2 | 44.5 | 22.6 |